Calculated reactions, lowest barriers found (gas phase, no zero-point energy; reactants and products apart; closed-shell steps only)

reaction, barrier, reaction energy (kcal/mol)
CC(C)=N/C(F)=C(/C)S -> CC1(C)N=C(F)C1(C)S | 39.6 ± 0.6 | 3.4 ± 0.7
CC(C)=N/C(F)=C(/C)S -> C=C(C)/N=C(/F)C(C)S | 43.8 ± 0.7 | -0.3 ± 0.6
CC(C)=N/C(F)=C(/C)S -> C.CC(C)=NC(F)=C=S | 107.4 ± 0.6 | 34.1 ± 0.6
OB(O)/C=C/C(O)c1ccccc1 -> O=C(CCB(O)O)c1ccccc1 | 77.3 ± 0.9 | -18.4 ± 0.9
OB(O)/C=C/C(O)c1ccccc1 -> OB(O)/C=C/C(O)=C1/C=CC=CC1 | 89.7 ± 0.9 | 23.8 ± 0.9
SC1NC[SiH2]1 -> [S-]C1[NH2+]C[SiH2]1 | 29.0 ± 0.4 | 16.5 ± 0.3
SC1NC[SiH2]1 -> C1=NC[SiH2]1.S | 39.7 ± 0.3 | 17.1 ± 0.3
SC1NC[SiH2]1 -> [SiH2-]C/[NH+]=C\S | 49.4 ± 2.0 | 40.3 ± 0.4
SC1NC[SiH2]1 -> C1=[SiH]CN1.S | 52.1 ± 0.4 | 36.5 ± 0.3
C=NCC1(C)COCC1=C -> C=NCCC1=C(C)COC1 | 27.8 ± 0.7 | -2.8 ± 0.7
C=NCC1(C)COCC1=C -> C=C1COC=C1C.C=NC | 52.1 ± 0.7 | 15.6 ± 0.7
C=NCC1(C)COCC1=C -> C=NCC(C)(C)C(=C)C=O | 89.1 ± 2.1 | -3.5 ± 0.7
C=NCC1(C)COCC1=C -> C=C1CO[C@@H]2CNC[C@]12C | 91.5 ± 0.7 | -14.9 ± 0.7
COC(=O)C(O)/C=C/C(F)F -> CO.O=C/C=C/C(F)F.[C-]#[O+] | 59.8 ± 0.8 | 30.8 ± 0.8
COC(=O)C(O)/C=C/C(F)F -> C=O.O[C]C(O)/C=C/C(F)F | 107.8 ± 0.8 | 85.0 ± 0.8
C=C(C)S/C(=C\O)NC -> C[N-]/C(=C/O)[S+]=C(C)C | 50.7 ± 2.1 | 44.8 ± 2.1
C=C(C)S/C(=C\O)NC -> C=CC.CNC(=S)C=O | 53.0 ± 2.1 | -3.0 ± 0.6
OB(O)/C=C/C(O)Cl -> Cl.O=C/C=C/B(O)O | 28.3 ± 0.6 | 7.4 ± 0.6
OB(O)/C=C/C(O)Cl -> O/C=C\C(Cl)B(O)O | 38.3 ± 0.6 | -2.2 ± 0.6
OB(O)/C=C/C(O)Cl -> OB(O)C[C@@H]1O[C@H]1Cl | 69.1 ± 0.6 | 11.6 ± 0.6
OB(O)/C=C/C(O)Cl -> OB(O)[C@@H]1[C@@H](O)[C@@H]1Cl | 79.4 ± 2.1 | 10.0 ± 0.6
O=C[C@@H](O)/C=C/[C@H]1CO1 -> O=CC/C=C/C(O)C=O | 56.0 ± 2.1 | -21.3 ± 0.4
O=C[C@@H](O)/C=C/[C@H]1CO1 -> CC(=O)/C=C/C(O)C=O | 68.3 ± 2.1 | -28.7 ± 0.4
COCN(C)C(O)Cl -> COCN(C)C=O.Cl | 7.2 ± 0.6 | -4.8 ± 0.6
COCN(C)C(O)Cl -> CNCOC.O=CCl | 38.8 ± 0.6 | 13.1 ± 0.6
COCN(C)C(O)Cl -> CCN(CO)C(O)Cl | 117.2 ± 0.6 | -10.4 ± 0.6
C=CCC1CO1.CN(N)C1CN1 -> CN(NCCC[C@@H]1CO1)[C@@H]1CN1 | 53.2 ± 0.8 | -17.5 ± 0.8
C=CCC1CO1.CN(N)C1CN1 -> CN(NCCC[C@@H]1CO1)[C@H]1CN1 | 56.0 ± 0.8 | -17.6 ± 0.8
CC(=O)/C=C/C(O)C(F)(F)F -> CC1=C[C@@H]([C@@H](O)C(F)(F)F)O1 | 51.6 ± 0.8 | 23.5 ± 0.8
CC(=O)/C=C/C(O)C(F)(F)F -> CC(O)=C=CC(O)C(F)(F)F | 65.6 ± 0.8 | 23.8 ± 0.8
CC(=O)/C=C/C(O)C(F)(F)F -> C=C(O)/C=C/C(O)C(F)(F)F | 67.7 ± 0.8 | 9.5 ± 0.8
CC(=O)/C=C/C(O)C(F)(F)F -> CC(=O)CCC(=O)C(F)(F)F | 74.2 ± 0.8 | -9.3 ± 0.8
CC(=O)/C=C/C(O)C(F)(F)F -> C/C(O)=C\C=C(/O)C(F)(F)F | 87.5 ± 0.8 | 4.4 ± 0.8
C=CC(C)(CS)/C(C)=N/N -> C=C[C@@]1(C)CS[C@@]1(C)NN | 29.8 ± 0.7 | 4.6 ± 0.7
C=CC(C)(CS)/C(C)=N/N -> C/C(=N\N)[C@@]1(C)CS[C@@H]1C | 54.2 ± 2.1 | -7.8 ± 0.7
C=CC(C)(CS)/C(C)=N/N -> C/C(=N\N)C1(C)CCSC1 | 57.8 ± 2.1 | -20.7 ± 0.7
C=CC(C)(CS)/C(C)=N/N -> C[C@@H]1[C@](C)(CS)[C@]1(C)N=N | 64.0 ± 0.7 | 8.2 ± 0.7